Calculated reactions, lowest barriers found (gas phase, no zero-point energy; reactants and products apart; from a machine-learned potential, ±0.02 eV)

Reactions of F.NCCC(=O)O

| product | barrier (eV) | reaction energy (eV) |
|---|---|---|
| NCCC(O)(O)F | 1.42 | 0.14 |
| F.NCC=C(O)O | 1.53 | 0.91 |
| NCCC(=O)F.O | 1.69 | 0.25 |